Calculated reactions (electronic energies, gas phase; relative to the pair in contact; from a machine-learned potential, ±3 kJ/mol)

Start: O=N[O-].c1ccc(-c2ccco2)cc1

| product | barrier (kJ/mol) | kind |
|---|---|---|
| O=NO/C=C\C=C(/[O-])c1ccccc1 | 227 |  |

* * *

Start: C=[N+]([O-])[O-].C[Si](C)(C)CN=C=S

| product | barrier (kJ/mol) | kind |
|---|---|---|
| C[Si](C)(C)C/N=C(/[S-])C[N+](=O)[O-] | 55 | addition |

* * *

Start: C[C+](C)C.Fc1ccccc1

| product | barrier (kJ/mol) | kind |
|---|---|---|
| CC(C)(C)C1C=C[CH+]C=C1F | 8 | addition |

* * *

Start: C[C+](C)C.OB(O)c1ccccc1

| product | barrier (kJ/mol) | kind |
|---|---|---|
| CC(C)(C)C1(B(O)O)C=C[CH+]C=C1 | 9 | addition |

* * *

Start: C[O-].Clc1ccc(-c2ccccc2)cc1

| product | barrier (kJ/mol) | kind |
|---|---|---|
| CO.Clc1c[c-]c(-c2ccccc2)cc1 | 26 | hydrogen transfer between molecules |

* * *

Start: CC(=O)Cc1ccccc1.[F-]

| product | barrier (kJ/mol) | kind |
|---|---|---|
| C/C([O-])=C/c1ccccc1.F | 24 | hydrogen transfer between molecules |
| C=C(C)[O-].Fc1ccccc1 | 201 | substitution at carbon |
| CC([O-])(CF)c1ccccc1 | 365 |  |
| CC(=O)CC=C1C=CC=C1.[F-] | 485 |  |